Calculated reactions (gas phase, no zero-point energy; closed-shell steps only; machine-learned potential)

From CCC1(O)CN1C(C)C
1. CCC(=O)CNC(C)C; activation energy 37.2 ± 0.6 kcal/mol
2. CCC(=O)N(C)C(C)C; activation energy 47.4 ± 0.7 kcal/mol
3. C/C=C(/O)CNC(C)C; activation energy 66.3 ± 0.6 kcal/mol
4. C/C=C1\CN1C(C)C.O; activation energy 69.7 ± 0.6 kcal/mol
5. CC/C(CO)=N\C(C)C; activation energy 70.6 ± 2.1 kcal/mol
6. CC.CC(C)N1CC1=O; activation energy 89.2 ± 0.6 kcal/mol

From SC1CN(CCCl)S1
1. [S-]N(CC=[SH+])CCCl; activation energy 36.6 ± 2.1 kcal/mol
2. C=CN1CC(S)S1.Cl; activation energy 68.0 ± 0.6 kcal/mol

From CO/C=C(\Br)C[SiH3]
1. COCC1(Br)C[SiH2]1; activation energy 58.2 ± 0.5 kcal/mol
2. Br.COC=C=C[SiH3]; activation energy 68.2 ± 0.5 kcal/mol
3. CO/C=C/C[SiH2]Br; activation energy 74.0 ± 0.5 kcal/mol
4. CO/C=C\C([SiH3])Br; activation energy 85.0 ± 0.5 kcal/mol
5. C=C(Br)C[SiH3].C=O; activation energy 103.9 ± 2.1 kcal/mol

From NN/C=C(/S)SCP
1. C=P.NNCC(=S)S; activation energy 37.7 ± 0.6 kcal/mol
2. NN/C=C(/[S-])[SH+]CP; activation energy 43.0 ± 0.6 kcal/mol
3. NNCC(=S)SCP; activation energy 54.3 ± 0.6 kcal/mol
4. CP.N/N=C/C(=S)S; activation energy 56.2 ± 2.1 kcal/mol
5. [NH3+]N/[C-]=C(/S)SCP; activation energy 70.6 ± 0.6 kcal/mol

From CN1C(=O)CC1F
1. C/N=C\F.C=C=O; activation energy 54.9 ± 0.5 kcal/mol
2. C/N=C/CC(=O)F; activation energy 56.4 ± 0.5 kcal/mol
3. CN1C=CC1=O.F; activation energy 58.9 ± 0.5 kcal/mol
4. C=CF.CN=C=O; activation energy 60.6 ± 0.5 kcal/mol
5. C=NC(F)CC=O; activation energy 81.6 ± 0.5 kcal/mol
6. CNC(F)C=C=O; activation energy 82.9 ± 0.5 kcal/mol
7. CN1C(O)=CC1F; activation energy 89.8 ± 0.5 kcal/mol

From CCC#CCSC
1. C=C=CCC.C=S; activation energy 44.3 ± 0.5 kcal/mol

From CC1(C)CSC(C)(CS)C1
1. C/C(=C\S)CC(C)(C)CS; activation energy 67.9 ± 0.7 kcal/mol
2. C/C(=C/S)CC(C)(C)CS; activation energy 75.6 ± 0.7 kcal/mol
3. CC(CS)CC(C)(C)C=S; activation energy 77.7 ± 2.1 kcal/mol
4. C=S.CC1CC(C)(C)CS1; activation energy 77.8 ± 0.7 kcal/mol
5. C=C(C)CC(C)(C)C=S.S; activation energy 81.9 ± 2.1 kcal/mol
6. C/C(=C/S)SCC(C)(C)C; activation energy 89.5 ± 2.1 kcal/mol
7. C=C(C)CSC(C)(C)CS; activation energy 110.3 ± 0.7 kcal/mol

From CC(C(=O)Cl)C1(C)CC1
1. CC(=C=O)C1(C)CC1.Cl; activation energy 45.7 ± 0.6 kcal/mol
2. C/C=C(/C)C(C)C(=O)Cl; activation energy 68.7 ± 0.7 kcal/mol
3. C/C=C(/O)Cl.C=C1CC1; activation energy 75.5 ± 0.6 kcal/mol
4. C/C(=C(/O)Cl)C1(C)CC1; activation energy 78.8 ± 0.6 kcal/mol
5. C/C=C(/O)Cl.CC1=CC1; activation energy 80.5 ± 0.6 kcal/mol
6. CC(C=O)C1(CCl)CC1; activation energy 89.6 ± 0.6 kcal/mol

From C=C1N2[C]OC12F
1. [C-]#[N+]C(=C)C(=O)F; activation energy 6.3 ± 0.5 kcal/mol
2. C=C1N=C1F.[C-]#[O+]; activation energy 27.5 ± 2.1 kcal/mol
3. C=[C-][N+]1=C(F)O[C]1; activation energy 47.0 ± 2.2 kcal/mol

From CCC1=C(C=O)C1
1. C/C=C1\C\C1=C\O; activation energy 40.3 ± 0.3 kcal/mol
2. CCC(C)=C=C=O; activation energy 54.8 ± 0.3 kcal/mol
3. CCC1=CC/1=C\O; activation energy 60.8 ± 0.3 kcal/mol

From C=CCN=C=C=O
1. C=CCC(=O)C#N; activation energy 4.2 ± 0.5 kcal/mol
2. N#CC(=O)C1CC1; activation energy 26.0 ± 0.5 kcal/mol
3. C=C=C.N#CC=O; activation energy 35.5 ± 0.5 kcal/mol

From C=C(C)C1(SN)NCCS1
1. C=C(C)/C(=N/CCS)SN; activation energy 46.0 ± 0.7 kcal/mol
2. C=C(C)/C(=N\CCS)SN; activation energy 47.3 ± 0.7 kcal/mol
3. C=CSC(N)(SN)C(=C)C; activation energy 78.1 ± 0.7 kcal/mol
4. C=CNC(S)(SN)C(=C)C; activation energy 81.5 ± 2.1 kcal/mol
5. C=CC.NSC1=NCCS1; activation energy 96.6 ± 0.7 kcal/mol